Computed barriers and reaction energies (gas phase, electronic energies; relative to separate molecules; closed-shell steps only)

reactant: CC(=O)OC(=O)[CH2:1][SiH3].[O+](=[O:2])[O-:3]
product: CC(=O)OC(=O)[CH:1]([SiH3])[O:2]O[OH:3]
bonds: broken C1–H4; formed C1–O2, H4–O3
reaction energy: -39 ± 1 kcal/mol
barrier: 27 ± 2 kcal/mol

reactant: CC(=O)OC(=O)[CH2:1][SiH3:2].[O+](=[O:3])[O-:4]
product: CC(=O)OC(=O)[CH2:1][O:3]O[O:4][SiH3:2]
bonds: broken C1–Si2; formed C1–O3, Si2–O4
reaction energy: -58 ± 1 kcal/mol
barrier: 33 ± 2 kcal/mol

* * *

reactant: C[C@H]1NN[C@H:1](C)[CH:2]1[CH3:3]
product: CC(NN[CH2:1]C)[CH:2]=[CH2:3]
bonds: broken C1–C2, C3–H4; formed C1–H4
reaction energy: 22 ± 1 kcal/mol
barrier: 109 ± 1 kcal/mol

reactant: C[C@H]1N[NH:1][C@H:2](C)[CH:3]1C
product: CC(N[NH2:1])/[C:3](C)=[CH:2]/C
bonds: broken N1–C2, C3–H4; formed N1–H4
reaction energy: 14 ± 1 kcal/mol
barrier: 115 ± 1 kcal/mol

* * *

reactant: C=C[CH:2]=[CH2:3].F[CH2:1]C1CCC1
product: C=C[C@H:2]([C@H:1](F)C1CCC1)[CH3:3]
bonds: broken C1–H4; formed C1–C2, H4–C3
reaction energy: -23 ± 1 kcal/mol
barrier: 55 ± 2 kcal/mol

reactant: C=C[CH:3]=[CH2:2].FCC1CC[CH2:1]1
product: C=C[C@@H:3]([C@H:1]1CC[C@H]1CF)[CH3:2]
bonds: broken C1–H4; formed C1–C3, H4–C2
reaction energy: -22 ± 1 kcal/mol
barrier: 96 ± 1 kcal/mol